Calculated reactions, lowest barriers found (gas phase, electronic energies; products apart; machine-learned potential, ±0.7 kcal/mol)

reaction, reaction energy, barrier (kcal/mol)
COC(=O)C/C=C/CN[N+](=O)[O-]>>COC(=O)C/C=C/C/N=[N+](\[O-])O  8  39
COC(=O)C/C=C/CN[N+](=O)[O-]>>C=CC(CC(=O)OC)O[N+](=N)[O-]  14  44
COC(=O)C/C=C/CN[N+](=O)[O-]>>COC(=O)C/C=C/CO[N+](=N)[O-]  14  67
CC1NC(=S)C(N)(N)N1C>>CC1N=C(S)C(N)(N)N1C  12  45
CC1NC(=S)C(N)(N)N1C>>CC1NC(=S)C(=N)N1C.N  7  55
CC1NC(=S)C(N)(N)N1C>>CC1N=C([S-])C(N)(N)[NH+]1C  22  62
CC1NC(=S)C(N)(N)N1C>>C[C@@H]1N[C@@]2(S)N[C@@]2(N)N1C  43  66
CC1NC(=S)C(N)(N)N1C>>C=CNC(=S)C(N)(N)NC  16  72
CC1NC(=S)C(N)(N)N1C>>CC1=[N+](C)C(N)(N)C([S-])N1  14  82
CC1NC(=S)C(N)(N)N1C>>C[N+]1=CNC(C)([S-])C1(N)N  21  88